Easiest reactions found, calculated (gas phase, no zero-point energy; products apart; closed-shell steps only; from a machine-learned potential)

**NC(=O)C1=NOCC1**
  N=C(O)C1=NOCC1   ΔE = 14 ± 1 kcal/mol   barrier 49 ± 1 kcal/mol
  NC(=O)C1=CC[OH+][N-]1   ΔE = 60 ± 1 kcal/mol   barrier 75 ± 1 kcal/mol
  C/C=C(\N=O)C(N)=O   ΔE = 24 ± 1 kcal/mol   barrier 75 ± 1 kcal/mol
  C=CC(N=O)C(N)=O   ΔE = 33 ± 1 kcal/mol   barrier 80 ± 1 kcal/mol

* * *

**FC(F)(F)C1=NOCC1**
  FC(F)(F)C1=CC[OH+][N-]1   ΔE = 58 ± 1 kcal/mol   barrier 74 ± 1 kcal/mol
  C/C=C(\N=O)C(F)(F)F   ΔE = 23 ± 1 kcal/mol   barrier 77 ± 1 kcal/mol
  C=CC(N=O)C(F)(F)F   ΔE = 27 ± 1 kcal/mol   barrier 84 ± 1 kcal/mol
  FC(F)(F)N1[C]CCO1   ΔE = 41 ± 1 kcal/mol   barrier 93 ± 1 kcal/mol
  FC(F)(F)[C@]12C[C@H]1ON2   ΔE = 45 ± 1 kcal/mol   barrier 96 ± 1 kcal/mol

* * *

**c1csc(C2=NOCC2)c1**
  C1=C(c2cccs2)[N-][OH+]C1   ΔE = 60 ± 1 kcal/mol   barrier 73 ± 1 kcal/mol
  C/C=C(\N=O)c1cccs1   ΔE = 25 ± 1 kcal/mol   barrier 79 ± 1 kcal/mol
  C=CC(N=O)c1cccs1   ΔE = 33 ± 1 kcal/mol   barrier 86 ± 1 kcal/mol

* * *

**c1ccc(C2=NOCC2)cc1**
  C/C=C(\N=O)c1ccccc1   ΔE = 26 ± 1 kcal/mol   barrier 79 ± 1 kcal/mol
  C=CC(N=O)c1ccccc1   ΔE = 32 ± 1 kcal/mol   barrier 85 ± 1 kcal/mol

* * *

**CCC1=NOCC1**
  CCC1=CC[OH+][N-]1   ΔE = 59 ± 1 kcal/mol   barrier 72 ± 1 kcal/mol
  C/C=C(/CC)N=O   ΔE = 23 ± 1 kcal/mol   barrier 81 ± 1 kcal/mol
  C=CC(CC)N=O   ΔE = 29 ± 1 kcal/mol   barrier 85 ± 1 kcal/mol
  C=C=NCC.C=O   ΔE = 21 ± 1 kcal/mol   barrier 87 ± 1 kcal/mol

* * *

**CC(C)C1=NOCC1**
  CC(C)C1(N=O)CC1   ΔE = 30 ± 1 kcal/mol   barrier 62 ± 2 kcal/mol
  CC1(C)OCCC1=N   ΔE = -26 ± 1 kcal/mol   barrier 81 ± 1 kcal/mol
  C/C=C(\N=O)C(C)C   ΔE = 23 ± 1 kcal/mol   barrier 81 ± 1 kcal/mol
  CC(C)[C@]12C[C@H]1ON2   ΔE = 48 ± 1 kcal/mol   barrier 97 ± 1 kcal/mol